[1,3] shift of a group: 10 computed examples (gas phase, electronic energies; closed-shell steps only)

(reaction energy; kcal/mol)
- O=C(/C=C(\[O-])CCF)CC(F)(F)F → C=C([O-])C(CF)C(=O)CC(F)(F)F: 22.9 ± 0.9
- CCS/N=C/N/C=N/C → CCS/N=C/N(C)C=N: -1.6 ± 0.6
- NC#CC(O)O → NC(O)=C=CO: -6.9 ± 0.4
- C=CC(CC)P(C)S → CC/C=C\CP(C)S: -0.9 ± 0.6
- COC(=S)N1NCOC1=O → COC(=S)OC1=NNCO1: 23.2 ± 0.7
- C=C(CCN)C1CC1 → NCCC1=CCCC1: -23.9 ± 0.6
- ON1CC1=S → O/N=C1/CS1: -21.4 ± 0.4
- CNC(=O)[C@@H]1C[C@]1(C)F → COC(=N)[C@@H]1C[C@]1(C)F: 17.5 ± 0.6
- OBCC=S → C=CSBO: -12.1 ± 0.3
- CC#C[C@@H]1N[C@@H]1S → CC1=C=CC(S)N1: 5.2 ± 0.5